Computed activation energies (gas phase, no zero-point energy; relative to separate molecules)

# CS.O=C=CC1CCC1

| product | barrier (kJ/mol) |
|---|---|
| CSC(=O)CC1CCC1 | 131 ± 3 |
| CS/C(O)=C/C1CCC1 | 137 ± 3 |
| CSC(C=O)C1CCC1 | 178 ± 9 |
| CSC([C]O)C1CCC1 | 188 ± 3 |